Easiest reactions found, calculated (gas phase, electronic energies; relative to the pair in contact; products in contact; ±2 kJ/mol)

reactant: FCC(F)(F)F.[Cl-]
product: FC(F)(F)CCl.[F-]
barrier: 144 kJ/mol
reaction energy: 121 kJ/mol

reactant: FCC(F)(F)F.[Cl-]
product: FCC(F)(F)Cl.[F-]
barrier: 334 kJ/mol
reaction energy: 236 kJ/mol